Calculated start, saddle point and product (gas phase, no zero-point energy; machine-learned potential, ±0.03 eV)

COC1=C(F)C(=O)B(C)CC1 → C=C/C(OC)=C(/F)C(=O)BC

Reactant (Å):
C -0.964 0.726 -3.328
O -1.362 0.919 -1.967
C -0.630 0.426 -0.956
C 0.403 -0.448 -1.045
F 0.780 -0.956 -2.232
C 1.196 -0.882 0.103
O 2.167 -1.618 -0.058
B 0.721 -0.398 1.552
C 1.601 -0.759 2.777
C -0.686 0.266 1.608
C -1.108 1.010 0.341
H -1.626 1.364 -3.903
H -1.087 -0.310 -3.627
H 0.069 1.030 -3.473
H 1.433 -1.824 2.982
H 2.664 -0.685 2.549
H 1.368 -0.208 3.685
H -1.349 -0.604 1.740
H -0.846 0.886 2.489
H -0.745 2.040 0.379
H -2.194 1.082 0.262

Transition state (Å), 1.48 eV above it:
C -1.383 0.518 -3.170
O -1.497 0.814 -1.774
C -0.579 0.273 -0.961
C 0.435 -0.587 -1.173
F 0.725 -1.149 -2.350
C 1.290 -0.859 0.014
O 2.224 -1.640 -0.032
B 0.785 0.038 1.243
C 1.420 0.112 2.707
C -0.922 -0.340 1.407
C -0.756 0.682 0.461
H -2.173 1.085 -3.650
H -1.521 -0.545 -3.348
H -0.411 0.830 -3.545
H 1.346 -0.851 3.211
H 2.476 0.370 2.636
H 0.936 0.861 3.334
H -1.087 -1.344 1.050
H -1.269 -0.098 2.400
H 0.837 1.187 0.765
H -1.073 1.698 0.649

Product (Å), at +1.23 eV:
C -1.415 0.370 -3.234
O -1.712 0.553 -1.846
C -0.779 0.209 -0.943
C 0.331 -0.546 -1.098
F 0.603 -1.194 -2.237
C 1.353 -0.595 -0.038
O 2.361 -1.278 -0.185
B 1.192 0.343 1.241
C 1.506 -0.233 2.668
C -1.125 0.012 1.492
C -1.061 0.770 0.387
H -2.197 0.901 -3.764
H -1.429 -0.684 -3.498
H -0.443 0.796 -3.474
H 1.185 -1.261 2.826
H 2.600 -0.235 2.725
H 1.151 0.390 3.488
H -1.030 -1.064 1.435
H -1.336 0.450 2.456
H 1.307 1.517 1.043
H -1.258 1.834 0.433

Bond lengths, start to saddle to product (Å; atoms in order): B8–C10 1.56, 1.76, 2.35; C11–H20 1.09, 1.70, 2.57; B8–H20 3.08, 1.25, 1.20